Easiest reactions found, calculated (gas phase, no zero-point energy; relative to separate molecules; products apart, ions in contact)

CON/C(O)=C/O
- C=O.N=C(O)CO: activation energy 18.6 ± 0.5 kcal/mol, reaction energy -36.2 ± 0.5 kcal/mol

* * *

CC(=O)NCO[O-]
- C/C([O-])=N/COO: activation energy 2.1 ± 0.5 kcal/mol, reaction energy -10.3 ± 0.5 kcal/mol
- C=C([O-])NCOO: activation energy 18.7 ± 0.5 kcal/mol, reaction energy 4.5 ± 0.5 kcal/mol
- C1OO1.CC(=N)[O-]: activation energy 33.7 ± 0.5 kcal/mol, reaction energy 19.1 ± 0.5 kcal/mol
- CC(=O)NC=O.[OH-]: activation energy 36.8 ± 0.5 kcal/mol, reaction energy -32.3 ± 0.5 kcal/mol

* * *

NC(=O)C1C=N1.OC1(F)CNC1
- N[C@@](O)(OC1(F)CNC1)[C@H]1C=N1: activation energy 30.4 ± 0.8 kcal/mol, reaction energy 5.8 ± 0.9 kcal/mol
- N.O=C(C1C=N1)N1CC(O)(F)C1: activation energy 42.6 ± 0.8 kcal/mol, reaction energy -4.3 ± 0.8 kcal/mol

* * *

[O-]OCCO
- C=O.C=O.[OH-]: activation energy 27.1 ± 2.0 kcal/mol, reaction energy -27.3 ± 0.2 kcal/mol
- O.O=CC[O-]: activation energy 39.0 ± 0.2 kcal/mol, reaction energy -61.0 ± 0.2 kcal/mol
- O=CCO.[OH-]: activation energy 40.4 ± 0.2 kcal/mol, reaction energy -46.7 ± 0.2 kcal/mol
- C1COO1.[OH-]: activation energy 44.5 ± 0.2 kcal/mol, reaction energy 34.9 ± 0.2 kcal/mol
- C=O.[O-]CO: activation energy 88.4 ± 0.2 kcal/mol, reaction energy -46.7 ± 0.2 kcal/mol
- [O-]COCO: activation energy 88.4 ± 0.2 kcal/mol, reaction energy -58.8 ± 0.2 kcal/mol